Calculated reactions and barriers (electronic energies, gas phase)

reactant: C[C@@:1]1(Br)[C@@H:2]2C[C@@:3]1(Cl)[S:4]2
product: C/[C:1](Br)=[C:3](/Cl)C[CH:2]=[S:4]
bonds: broken C1-C2, C3-S4
reaction energy: -71 ± 3 kJ/mol
barrier: 147 ± 9 kJ/mol

reactant: C[C@@]1(Br)[C@@H:1]2[CH2:2][C@@:3]1(Cl)[S:4]2
product: CC(Br)([CH:1]=[CH2:2])[C:3](Cl)=[S:4]
bonds: broken C1-S4, C2-C3
reaction energy: -76 ± 2 kJ/mol
barrier: 178 ± 9 kJ/mol

reactant: C[C@@]1(Br)[C@@H:1]2[CH2:2][C@@:3]1(Cl)[S:4]2
product: CC(Br)([CH:1]=[S:4])[C:3](Cl)=[CH2:2]
bonds: broken C1-C2, C3-S4
reaction energy: -68 ± 3 kJ/mol
barrier: 179 ± 9 kJ/mol

reactant: C[C@@:1]1(Br)[C@@H:2]2C[C@@:3]1(Cl)[S:4]2
product: C/[C:1](Br)=[CH:2]/C[C:3](Cl)=[S:4]
bonds: broken C1-C3, C2-S4
reaction energy: -97 ± 2 kJ/mol
barrier: 196 ± 2 kJ/mol